Loss of ethane, calculated (gas phase, no zero-point energy; products apart; closed-shell steps only; machine-learned potential)

barrier, reaction energy in kcal/mol
CCP/C(C)=C(/S)C(C)Br → CC.CC(=P)/C(S)=C(/C)Br: 74.8 ± 2.1, 24.4 ± 0.7
CC[C@](O)(CN(C)S)[C@H](C)N → CC.CC(N)C(=O)CN(C)S: 91.5 ± 0.8, 12.6 ± 0.8
C=C(C)[C@H](C)[C@@](C)(O)CC → C=C(C)C(C)C(C)=O.CC: 87.7 ± 0.4, 6.2 ± 0.4
CC[C@](P)(S)[C@@H](C)N → CC.CC(N)C(P)=S: 74.0 ± 0.6, 16.3 ± 0.6
CC=C=C(C)C(O)CC → CC.CC=C=C(C)C=O: 89.0 ± 0.4, 9.2 ± 0.4
CCC(C)(C)N=C(C)C → C=C(C)N=C(C)C.CC: 75.2 ± 0.6, 16.3 ± 0.6
C#CC(S)CC → C#CC=S.CC: 82.8 ± 0.4, 22.2 ± 0.4
C#C[C@H](C)[C@H](C)[C@H](O)CC → C#C[C@H](C)[C@H](C)C=O.CC: 92.6 ± 0.4, 13.9 ± 0.4
CCC(=O)CC(C)SP → CC.CC1CC(=O)PS1: 71.2 ± 0.6, 3.5 ± 0.6
CC[C@](N)(C=C=N)[C@@H](Br)CF → CC.N=C=CC(=N)C(Br)CF: 103.6 ± 0.8, 14.3 ± 0.8